Isomers by computed energy, kJ/mol (electronic energies, gas phase; best shapes found)

| isomer | energy |
|---|---|
| CC1=NC1(O)CO | 0 |
| CC1=NOCC1O | 3 ± 2 |
| CC1NOCC1=O | 22 ± 2 |
| CCN1OCC1=O | 55 ± 2 |
| C=C(O)C(C)N=O | 105 ± 2 |
| C=CC1(O)CON1 | 140 ± 2 |
| C[C@@H]1N2OC[C@@]12O | 170 ± 2 |

---

| isomer | energy |
|---|---|
| O=Cc1cccc([O-])c1 | 0 |
| O=Cc1[c-]c(O)ccc1 | 141 ± 2 |
| O=Cc1cc[c-]c(O)c1 | 153 ± 2 |
| O=[C-]c1cccc(O)c1 | 198 ± 2 |
| [O-]/C=C1/C=C=CC(O)=C1 | 200 ± 2 |
| O=CC1=CC(=O)C[C-]=C1 | 266 ± 8 |